Calculated reactions, lowest barriers found (gas phase, electronic energies; relative to the pair in contact; products in contact; machine-learned potential, ±0.8 kcal/mol)

Reactions of C=[N+]([O-])[O-].COCCC(C)=O
→ COC/C=C(/C)[O-].C[N+](=O)[O-]: barrier 23.5 kcal/mol; ΔE = 6.8 kcal/mol  (hydrogen transfer between molecules)
→ O=N[O-].[CH2-][O+](C)CCC(C)=O: barrier 86.0 kcal/mol; ΔE = 66.7 kcal/mol  (substitution at carbon)